Lowest calculated barriers found (gas phase, electronic energies; reactants and products apart; closed-shell steps only; machine-learned potential, ±3 kJ/mol)

Start: CC(C)=C=C(S)C=C=O

| product | barrier (kJ/mol) | reaction energy (kJ/mol) | kind |
|---|---|---|---|
| CC(C)=CC(=S)C=C=O | 154 | -94 | [1,3] hydrogen shift |
| CC(C)=C=C1CC(=O)S1 | 185 | -72 |  |
| C=C(C)C#CC=C=O.S | 239 | 79 | loss of hydrogen sulfide |
| CC1=C(/C(S)=C\C=O)C1 | 262 | 51 |  |
| C=C(C)/C=C(/S)C=C=O | 276 | -58 | [1,3] hydrogen shift |
| CC#C/C(S)=C\C(C)=O | 286 | -32 | [1,5] shift of a group |
| CC1=C2[C@@H](C(=O)C1)[C@@H]2S | 397 | 56 |  |

* * *

Start: C/C=C(/Cl)CS.NN1CCC1

| product | barrier (kJ/mol) | reaction energy (kJ/mol) | kind |
|---|---|---|---|
| C[C@@H](C1CN(N)C1)[C@H](Cl)CS | 383 | -107 | addition |

* * *

Start: CC1(CC#N)CCO1

| product | barrier (kJ/mol) | reaction energy (kJ/mol) | kind |
|---|---|---|---|
| C/C(=C/C#N)CCO | 235 | -36 |  |
| C=C(C)CC#N.C=O | 261 | 60 | retro-[2+2] cycloaddition |
| C=C(CC#N)CCO | 272 | -15 |  |
| C=C.CC(=O)CC#N | 282 | 31 | retro-[2+2] cycloaddition |
| C=C1CCO1.C=C=N | 304 | 215 |  |
| CC1(CC#N)[CH-]C[OH+]1 | 396 | 376 | hydrogen shift |

* * *

Start: CCOC(=O)C(C)(N)OC

| product | barrier (kJ/mol) | reaction energy (kJ/mol) | kind |
|---|---|---|---|
| C=C.COC(C)(N)C(=O)O | 226 | 79 | loss of ethylene |
| CCOC(=O)C(C)=N.CO | 243 | 59 | loss of methanol |
| C=C(OC)C(=O)OCC.N | 307 | 77 | loss of ammonia |
| C=O.CCO[C@@H]1O[C@]1(C)N | 333 | 193 | loss of formaldehyde |
| C.CCOC(=O)C(=N)OC | 418 | 38 | loss of methane |
| CCOC(C)(N)C(=O)OC | 438 | -1 |  |